Isomers by computed energy, kJ/mol (electronic energies, gas phase; best shapes found; from a machine-learned potential, ±2 kJ/mol)

CCCC1CC=C(C)C1(C)C < C=C/C(C)=C(/C)C(C)CCC ≈ C/C=C(C)/C(C)=C\CCCC < CCC[C@@H](C)[C@]1(C)CC=C1C
0, 77, 77, 106

---

COC(=O)C(N)F < COC(N)C(=O)F < COC(O)(F)C=N < CO[C@@]1(F)O[C@H]1N
0, 35, 57, 125